Retro-[4+2] cycloaddition: 12 computed examples (gas phase, electronic energies; products apart; closed-shell steps only; ±0.6 kcal/mol)

(reaction energy, barrier; kcal/mol)
CN1CCC2=CC1(O)CN2 | C=C1C=C(O)CN1.C=NC | -17 | 18
CCC1(C)OCC=C=C1C | C=CC#CC.CCC(C)=O | -9 | 31
CC(C)C1=NN(C)C(Br)=CC1 | C=C/C(Br)=N/C.CC(C)C#N | -1 | 34
N#CP1OCC=C=C1S | C#C/C(S)=P\C#N.C=O | 31 | 42
CC1CC(=S)N=CO1 | C=CC.O=CN=C=S | 19 | 47
O=C1CC=CC(S)O1 | C=C/C=C\S.O=C=O | -2 | 47
CC1C=C(O)PNC1 | C/C=C/C(O)=P.C=N | 40 | 54
C[C@H]1NCN=C(Br)[C@@H]1O | C=N/C(Br)=C/O.CC=N | 38 | 56
CCC1=C(N)SC(=O)CN1 | C=C=O.CCC(=N)C(N)=S | 20 | 60
COC1(C)CC=CNC1 | C=C(C)OC.C=CC=N | 31 | 63
CSCN1CCC(=O)C(Br)=N1 | C=C.CSC/N=N/C(Br)=C=O | 56 | 75
CC1=CC(=O)C(C)CC1 | C=C(C)C=C=O.C=CC | 52 | 78